Computed reactions, easiest found (gas phase, no zero-point energy; relative to separate molecules; from a machine-learned potential, ±0.6 kcal/mol)

From Cl.NC(=O)C1C=CCC1

| product | barrier (kcal/mol) | reaction energy (kcal/mol) |
|---|---|---|
| NC(=O)[C@@H]1CC[C@@H](Cl)C1 | 34 | -19 |
| NC(=O)[C@@H]1CCC[C@H]1Cl | 36 | -19 |


From Cl.FC(F)(F)OC1C=CCC1

| product | barrier (kcal/mol) | reaction energy (kcal/mol) |
|---|---|---|
| FC(F)(F)O[C@@H]1CC[C@@H](Cl)C1 | 36 | -18 |
| FC(F)(F)O[C@@H]1CCC[C@H]1Cl | 41 | -18 |
| FC(F)(F)O[C@@H]1CCC[C@@H]1Cl | 42 | -16 |


From Cl.Clc1ccc(C2C=CCC2)cc1

| product | barrier (kcal/mol) | reaction energy (kcal/mol) |
|---|---|---|
| Clc1ccc([C@@H]2CC[C@H](Cl)C2)cc1 | 34 | -18 |
| Clc1ccc([C@@H]2CCC[C@H]2Cl)cc1 | 36 | -17 |
| ClC1=C[C@@H](Cl)[C@H]([C@@H]2C=CCC2)C=C1 | 49 | 16 |


From C=CC1C=CCC1.Cl

| product | barrier (kcal/mol) | reaction energy (kcal/mol) |
|---|---|---|
| C=C[C@@H]1CCC[C@@H]1Cl | 33 | -18 |
| C=C[C@@H]1CC[C@H](Cl)C1 | 36 | -18 |
| C[C@@H](Cl)[C@@H]1C=CCC1 | 38 | -22 |
| C=C[C@@H]1CC[C@@H](Cl)C1 | 39 | -18 |
| ClCCC1C=CCC1 | 41 | -19 |